Isomers, calculated energies in kJ/mol (gas phase, no zero-point energy; best shapes found)

| isomer | energy |
|---|---|
| CN[C@@](C)(O)C[C@@H](C)C=O | 0 |
| C=C[C@H](O)C[C@](C)(O)NC | 39 ± 3 |
| CN[C@@](C)(O)/C=C\[C@@H](C)O | 44 ± 3 |
| CN[C@@](C)(O)C[C@H]1O[C@@H]1C | 66 ± 3 |

---

| isomer | energy |
|---|---|
| CN1CCC/C1=C\S | 0 |
| CN1CCCC12CS2 | 5 ± 2 |
| CN1CCCC1C=S | 30 ± 2 |

---

| isomer | energy |
|---|---|
| C=C(C)/C(=C\S)C(C)(C)OC | 0 |
| COC(C)(C)C(C=S)=C(C)C | 12 ± 3 |
| C=C(C)C(C=S)C(C)(C)OC | 15 ± 3 |
| COC(C)(C)[C@@]1(C=S)C[C@H]1C | 31 ± 3 |

---

| isomer | energy |
|---|---|
| CC#CN1C(=S)CCC1F | 0 |
| C[C@@H]1[C]N2C(=CC[C@@H]2F)S1 | 42 ± 3 |
| CC#CN1C(S)=CCC1F | 70 ± 3 |
| CC=C=N/C(S)=C\C=C\F | 84 ± 3 |
| CC#C/N=C(\S)C/C=C\F | 104 ± 3 |
| CC1=CN2C(=C[CH-]C2F)[SH+]1 | 180 ± 3 |
| CC#C[NH+]1C([S-])=CCC1F | 198 ± 3 |

---

| isomer | energy |
|---|---|
| CCC(=N)CC=O | 0 |
| C=C/C(CC)=[NH+]\[O-] | 174 ± 2 |
| CC[C@@]12C[C@@H]1ON2 | 301 ± 2 |

---

| isomer | energy |
|---|---|
| CC(=O)CC(=N)C#CN=S | 0 |
| C=C(C)OC(=C=C=N)N=S | 83 ± 9 |
| C=C(C)OC1=NSNC#C1 | 96 ± 9 |